Calculated start, saddle point and product (electronic energies, gas phase; ±2 kJ/mol)

C[C@@H]1CO[C@H](Cl)C1=O → CC(CCl)C(=O)C=O

15
reactant, positions in Å
C 0.434 1.727 -0.494
C 0.045 0.274 -0.708
C -1.299 -0.148 -0.128
O -1.129 -1.522 0.275
C 0.138 -1.650 0.785
Cl 0.243 -1.076 2.506
C 1.005 -0.687 -0.024
O 2.201 -0.708 -0.107
H 0.417 1.971 0.567
H -0.252 2.395 -1.013
H 1.440 1.903 -0.871
H 0.077 0.027 -1.772
H -2.117 -0.133 -0.840
H -1.560 0.451 0.747
H 0.458 -2.684 0.781

15
transition state, 245 kJ/mol above the reactant
C 0.599 1.724 -0.368
C -0.104 0.402 -0.652
C -1.382 0.263 -0.032
O -1.046 -2.160 -0.088
C 0.084 -2.006 0.325
Cl -0.089 -0.675 2.250
C 0.880 -0.758 -0.085
O 2.057 -0.662 -0.166
H 0.638 1.893 0.706
H 0.075 2.547 -0.847
H 1.618 1.678 -0.747
H -0.147 0.141 -1.712
H -2.190 -0.262 -0.512
H -1.594 0.811 0.874
H 0.700 -2.796 0.759

15
product, +18 kJ/mol relative to the reactant
C 0.732 1.658 -0.215
C -0.062 0.375 -0.383
C -1.295 0.320 0.513
O -0.867 -2.411 -0.854
C 0.206 -2.225 -0.338
Cl -0.840 0.128 2.233
C 0.814 -0.838 -0.158
O 1.991 -0.784 0.116
H 1.111 1.739 0.802
H 0.099 2.518 -0.423
H 1.584 1.678 -0.889
H -0.443 0.292 -1.407
H -1.936 -0.518 0.265
H -1.855 1.248 0.439
H 0.861 -3.041 0.006

Bond lengths, start to saddle to product (Å; atoms in order): C3–O4 1.44, 2.45, 3.08; C5–Cl6 1.82, 2.35, 3.64; C3–Cl6 3.19, 2.79, 1.79